Computed reactions and barriers (electronic energies, gas phase; reactants and products apart; closed-shell steps only)

CC(C)(S)[NH2:1].COC(N)[C:2]#[N:3]>>COC(N)[C:2]([NH:1]C(C)(C)S)=[NH:3]
broken N1–H4; formed N1–C2, H4–N3
activation energy 51.4 ± 0.8 kcal/mol, ΔE -15.5 ± 0.8 kcal/mol

CC(C)(N)[SH:1].COC(N)[C:2]#[N:3]>>COC(N)[C:2]([S:1]C(C)(C)N)=[NH:3]
broken S1–H4; formed S1–C2, H4–N3
activation energy 52.6 ± 0.8 kcal/mol, ΔE -10.1 ± 0.8 kcal/mol

CC(C)(N)[SH:1].COC(N)C#[N:2]>>COC(N)[C][NH:2][S:1]C(C)(C)N
broken S1–H3; formed S1–N2, H3–N2
activation energy 62.4 ± 0.8 kcal/mol, ΔE +38.3 ± 0.8 kcal/mol

---

C[Si](C)(C)[CH2:1]/[N:2]=[C:3](\[O-])[F:4]>>C[Si](C)(C)[CH2:1]/[C:3]([O-])=[N:2]/[F:4]
broken C1–N2, C3–F4; formed C1–C3, N2–F4
activation energy 70.2 ± 0.7 kcal/mol, ΔE +41.6 ± 0.6 kcal/mol

---

CC[CH:1]1C(CF)=C[N:2]1N>>CC/[CH:1]=C(/C=[N:2]/N)CF
broken C1–N2
activation energy 19.5 ± 0.6 kcal/mol, ΔE -22.1 ± 0.6 kcal/mol

CC[CH:1]1C(CF)=C[N:2]1[NH2:3]>>CC[C:1]1=C(CF)C=[N:2]1.[NH3:3]
broken C1–H4, N2–N3; formed N3–H4
activation energy 62.0 ± 2.1 kcal/mol, ΔE +19.0 ± 0.6 kcal/mol

NN1[CH:3]([CH2:2][CH3:1])C(CF)=[CH:4]1>>NN1[CH:3]=C(CF)[CH2:4]1.[CH2:1]=[CH2:2]
broken C1–H5, C2–C3; formed C4–H5
activation energy 68.5 ± 0.6 kcal/mol, ΔE +30.1 ± 0.6 kcal/mol

---

C[NH:2]SC(=C=O)SC#[CH:1]>>C[NH+:2]1SC(=C=O)S[C-]=[CH:1]1
formed C1–N2
activation energy 32.7 ± 0.7 kcal/mol, ΔE +28.9 ± 0.7 kcal/mol

CNSC(SC#[CH:1])=[C:2]=O>>CNSC1=[S+][C-]=[CH:1][C:2]1=O
formed C1–C2
activation energy 35.8 ± 0.7 kcal/mol, ΔE +16.0 ± 2.1 kcal/mol

C#CSC(=[C:1]=O)[S:2][NH:3]C>>C#CSC([C:1](=O)[NH:3]C)=[S:2]
broken S2–N3; formed C1–N3
activation energy 36.1 ± 2.1 kcal/mol, ΔE -31.9 ± 0.6 kcal/mol

C#CSC(=[C:1]=O)[S:2][NH:3][CH3:4]>>C#CSC([CH:1]=O)=[S:2].[NH:3]=[CH2:4]
broken S2–N3, C4–H5; formed C1–H5
activation energy 51.7 ± 0.6 kcal/mol, ΔE +11.7 ± 0.6 kcal/mol

CNS[C:3](=C=[O:4])[S:2]C#[CH:1]>>CNS[C:3]#C[O:4][CH:1]=C=[S:2]
broken S2–C3; formed C1–O4
activation energy 53.7 ± 0.6 kcal/mol, ΔE +36.8 ± 0.7 kcal/mol

---

N#CC1=NN(F)[CH:1](Cl)[O:2]1>>N#C/C(=N/[N+](F)=[CH:1]\Cl)[O-:2]
broken C1–O2
activation energy 26.6 ± 0.6 kcal/mol, ΔE +16.3 ± 0.6 kcal/mol

N#CC1=N[N:1]([F:2])[CH:3](Cl)O1>>N#Cc1n[n:1][c:3](Cl)o1.[FH:2]
broken N1–F2, C3–H4; formed F2–H4
activation energy 39.3 ± 0.6 kcal/mol, ΔE -50.1 ± 0.6 kcal/mol

N#C[C:1]1=NN(F)[CH:2]([Cl:3])O1>>N#C[C:1]1([Cl:3])[N-][N+](F)=[CH:2]O1
broken C2–Cl3; formed C1–Cl3
activation energy 42.6 ± 0.7 kcal/mol, ΔE +32.5 ± 0.6 kcal/mol

N#CC1=N[N:1]([F:2])[CH:3]([Cl:4])O1>>N#CC1=N[N:1]([Cl:4])[CH:3]([F:2])O1
broken N1–F2, C3–Cl4; formed N1–Cl4, F2–C3
activation energy 43.2 ± 0.6 kcal/mol, ΔE -26.1 ± 0.6 kcal/mol

N#CC1=N[N:1]([F:2])[CH:3](Cl)[O:4]1>>N#CC(/N=[N:1]\[CH:3](Cl)[F:2])=[O:4]
broken N1–F2, C3–O4; formed F2–C3
activation energy 46.3 ± 0.6 kcal/mol, ΔE -24.7 ± 0.6 kcal/mol

---

C/[CH:1]=N/C(=C\[CH2:2][Cl:3])NO>>C[CH:1](/N=C(\C=[CH2:2])NO)[Cl:3]
broken C2–Cl3; formed C1–Cl3
activation energy 23.9 ± 0.6 kcal/mol, ΔE -5.0 ± 0.6 kcal/mol

C/[CH:1]=N/C(NO)=[CH:2]\CCl>>C[C@@H:1]1N=C(NO)[C@@H:2]1CCl
formed C1–C2
activation energy 38.5 ± 0.6 kcal/mol, ΔE +1.8 ± 0.6 kcal/mol

C/[CH:1]=N/C(=C\CCl)N[OH:2]>>C[CH2:1][N-]/C(=C\CCl)[NH+]=[O:2]
broken O2–H3; formed C1–H3
activation energy 52.0 ± 0.8 kcal/mol, ΔE +40.0 ± 2.1 kcal/mol

C/C=N/C(=[CH:1]\CCl)[NH:2]O>>C/C=N/C([CH2:1]CCl)=[N:2]\O
broken N2–H3; formed C1–H3
activation energy 52.8 ± 0.7 kcal/mol, ΔE -12.0 ± 0.6 kcal/mol